Computed reactions and their energies (gas phase, no zero-point energy; reactants and products apart; ±0.6 kcal/mol)

C=C(S)C(Cl)(CC)CC

| product | reaction energy (kcal/mol) | kind |
|---|---|---|
| C=C(S)/C(=C/C)CC.Cl | 17.0 | loss of hydrogen chloride |
| C=C(S)/C(=C\C)CC.Cl | 17.4 | loss of hydrogen chloride |
| CCC(Cl)(CC)C(C)=S | -3.1 | [1,3] hydrogen shift |
| C=C.CC/C(Cl)=C(/C)S | 24.6 | loss of ethylene |
| C=C(S)C(C)(CC)CCl | 3.5 |  |
| C/C=C(\CC)C(C)=S.Cl | 12.7 | loss of hydrogen chloride |
| CC[C@@]1(Cl)CCC[C@@H]1S | -17.3 |  |

CC(CN)CC(O)O

| product | reaction energy (kcal/mol) | kind |
|---|---|---|
| CC(CN)CC=O.O | 8.7 | loss of water |
| C[C-](C[NH3+])CC(O)O | 57.4 | [1,3] hydrogen shift |
| CC(CN)C[C]O.O | 61.1 | loss of water |
| CC(/C=C/O)CN.O | 18.5 | loss of water |
| CC(C)CN.O=CO | 0.4 | loss of formic acid |
| CC[C@@H]1C[C@@H](O)O1.N | 20.6 | loss of ammonia |
| C=N.CCCC(O)O | 21.6 |  |

CCOCC1=C(C)CC=C1F

| product | reaction energy (kcal/mol) | kind |
|---|---|---|
| CCOCC1=C(F)CC=C1C | -0.5 | [1,5] hydrogen shift |
| C[C@@H]1OCC2=C(F)CC[C@]21C | -10.8 |  |
| CCOC=C=C(C)C/C=C/F | 33.6 |  |

C/C(=C/Br)C1(O)CNN1

| product | reaction energy (kcal/mol) | kind |
|---|---|---|
| C/C(=C/Br)C(=O)CNN | -15.6 |  |
| C/C(=C/Br)C1=NNC1.O | 2.5 | loss of water |
| C/C(=C/Br)C1=CNN1.O | 12.8 | loss of water |
| C[C@@]1(CBr)O[C@]12CNN2 | 6.9 |  |

F[C@@]12CN[C@@H]1C2.N#CP1C2=CC21

| product | reaction energy (kcal/mol) | kind |
|---|---|---|
| N#CP1[C-]2C([NH+]3CC4(F)CC34)C21 | -3.9 | addition |

CC(C)C(F)=S.CO/C=C/CN

| product | reaction energy (kcal/mol) | kind |
|---|---|---|
| CC(C)C(F)S.CO/C=C/C=N | -1.2 |  |